Calculated reactions (gas phase, electronic energies; machine-learned potential, ±0.7 kcal/mol)

Reactant: Br[C@@H]1O[C@H]2CCN(C2)O1
Product: O=CON1CCC(Br)C1
Barrier: 48.2 kcal/mol

Reactant: Br[C@@H]1O[C@H]2CCN(C2)O1
Product: OC(Br)ON1CC=CC1
Barrier: 63.1 kcal/mol

Reactant: Br[C@@H]1O[C@H]2CCN(C2)O1
Product: OC(Br)ON1C=CCC1
Barrier: 74.3 kcal/mol

Reactant: C[C@@H]1C(=S)[C@@H]1OC(C)(C)N
Product: CC(C)=N.CC(C=O)C=S
Barrier: 38.3 kcal/mol

Reactant: C[C@@H]1C(=S)[C@@H]1OC(C)(C)N
Product: C/C=C(\C=S)OC(C)(C)N
Barrier: 51.9 kcal/mol

Reactant: C[C@@H]1C(=S)[C@@H]1OC(C)(C)N
Product: C=CC(C=S)OC(C)(C)N
Barrier: 53.2 kcal/mol